Loss of hydrogen sulfide, calculated (gas phase, electronic energies; products apart; closed-shell steps only; ±0.6 kcal/mol)

(barrier, reaction energy; kcal/mol)
- C=C(C)[C@@](C)(CN)[C@H](O)S → C=C(C)C(C)(C=O)CN.S: 49, 15
- F[C@@H]1CC[C@H](S)CS1 → FC1CCC=CS1.S: 76, 23
- C[C@@H]1N=C1OCC[C@@H](O)S → CC1N=C1OCCC=O.S: 50, 13
- F[C@@H]1CC[C@H](S)CS1 → FC1CC=CCS1.S: 74, 23
- C=C=C(C)NC1(S)PC1(S)S → C=C=C(C)NC1=PC1(S)S.S: 53, 14
- C#COCC(C)CS → C#COCC(=C)C.S: 76, 21